Loss of ketene: 8 computed examples (gas phase, electronic energies; products apart; closed-shell steps only; from a machine-learned potential)

(barrier, reaction energy; kJ/mol)
- CC(=O)OC1CCC1=O → C=C=O.O=C1CCC1O: 312 ± 2, 162 ± 2
- C=C(O)C(C)(C)C=O → C=C=O.CC(C)C=O: 377 ± 1, 69 ± 1
- CC(=O)C1CCC1=O → C=C=O.OC1=CCC1: 246 ± 1, 188 ± 1
- CB(NC(C)=O)C(F)C#N → C=C=O.CB(N)C(F)C#N: 351 ± 3, 131 ± 3
- C=NC(C)(C)C(C)=O → C=C=O.CN=C(C)C: 283 ± 2, 99 ± 2
- C=C(O)CCN(C)CC → C=C=O.CCN(C)CC: 397 ± 3, 88 ± 3
- CC(=O)[C@H](C)[C@@H](Cl)CO → C=C=O.CCC(Cl)CO: 384 ± 3, 115 ± 3
- C=C(O)C(C)(C)C=O → C=C=O.CC(C)=CO: 154 ± 1, 100 ± 1